Easiest reactions found, calculated (electronic energies, gas phase; reactants and products apart)

# C/C(=N/CO)C(=O)O

| product | barrier (kcal/mol) | reaction energy (kcal/mol) |
|---|---|---|
| CC1=NCOC1(O)O | 36.0 ± 0.6 | -3.0 ± 0.6 |
| CC1=NCOC1=O.O | 40.2 ± 0.6 | -5.1 ± 0.6 |
| CC(/N=C/O)=C(O)O | 42.7 ± 0.6 | 4.5 ± 0.6 |
| C=O.CC(=N)C(=O)O | 46.4 ± 0.6 | 13.8 ± 0.6 |
| CC(/N=C\O)=C(O)O | 51.9 ± 0.6 | 8.5 ± 0.6 |
| CC(=C=O)/N=C/O.O | 70.6 ± 0.6 | 28.6 ± 0.6 |
| C/C=N/CO.O=C=O | 74.6 ± 0.6 | -7.9 ± 0.6 |
| C/C(O)=N/CO.[C-]#[O+] | 74.9 ± 0.6 | 6.0 ± 0.6 |

# CC(S)/C=N/O.NCC1=C(Cl)N1

| product | barrier (kcal/mol) | reaction energy (kcal/mol) |
|---|---|---|
| C[C@@H](S)CN(O)[C@]1(CN)N=C1Cl | 23.9 ± 0.8 | -44.3 ± 0.9 |

# CN/C(O)=C(/O)Cl

| product | barrier (kcal/mol) | reaction energy (kcal/mol) |
|---|---|---|
| C[NH2+]/C([O-])=C(/O)Cl | 37.3 ± 0.5 | 18.5 ± 0.5 |
| CNC(=O)C(=O)Cl.[H][H] | 60.6 ± 0.5 | -5.9 ± 0.5 |
| CN=C=C(O)Cl.O | 68.6 ± 0.5 | 29.8 ± 0.5 |

# CC(NCO)C(C)(C)N

| product | barrier (kcal/mol) | reaction energy (kcal/mol) |
|---|---|---|
| C=O.CC(N)C(C)(C)N | 41.8 ± 0.6 | 17.0 ± 0.6 |
| C=NC(C)C(C)(C)N.O | 53.5 ± 0.6 | 10.5 ± 0.6 |
| C[C@@H]1NCC[C@]1(C)N.O | 75.4 ± 0.6 | -1.0 ± 0.6 |
| C.CC(=N)C(C)NCO | 83.9 ± 2.1 | 13.9 ± 0.6 |
| CC(=N)C(C)(C)N.CO | 84.2 ± 0.6 | 15.4 ± 0.6 |
| CC(C)=N.CCNCO | 98.7 ± 0.6 | 17.9 ± 0.6 |

# CC(C)[C@@H](Cl)[C@@H](C)N

| product | barrier (kcal/mol) | reaction energy (kcal/mol) |
|---|---|---|
| CC(C)=CC(C)N.Cl | 52.5 ± 0.6 | 19.1 ± 0.6 |
| CC(C)[C-](Cl)C(C)[NH3+] | 70.5 ± 0.6 | 67.0 ± 0.6 |
| C=CC(Cl)C(C)C.N | 73.6 ± 0.6 | 18.1 ± 0.6 |

# C=NC1C=CS1.O=C(Cl)CCCl

| product | barrier (kcal/mol) | reaction energy (kcal/mol) |
|---|---|---|
| C=NC1=C[C@@H]([C@](O)(Cl)CCCl)S1 | 44.6 ± 0.8 | -15.7 ± 0.8 |